Easiest reactions found, calculated (electronic energies, gas phase; relative to separate molecules; products apart, ions in contact; closed-shell steps only; machine-learned potential)

C#N.O=C(Cl)CCc1ccccc1
1. O=C(Cl)CC[C@]12C=C[C@H](C=C1)C=N2; Ea = 186 ± 4 kJ/mol   ΔE 91 ± 4 kJ/mol  ([4+2] cycloaddition)
2. O=C(Cl)CCC1=C[C@@H]2C=C[C@H]1C=N2; Ea = 192 ± 4 kJ/mol   ΔE 95 ± 4 kJ/mol  ([4+2] cycloaddition)
3. N=CC1(CCC(=O)Cl)C=C=CC=C1; Ea = 438 ± 4 kJ/mol   ΔE 293 ± 4 kJ/mol  (addition)


C=C[C@@H](C=N)[C@H](C)CCC
1. C=C/C=C/N.C=CCCC; Ea = 236 ± 3 kJ/mol   ΔE 84 ± 3 kJ/mol
2. CCC[C@@H](C)[C@@H]1C=N[C@H]1C; Ea = 361 ± 3 kJ/mol   ΔE 19 ± 3 kJ/mol
3. C#N.C=CCC(C)CCC; Ea = 408 ± 3 kJ/mol   ΔE 34 ± 3 kJ/mol  (loss of hydrogen cyanide)
4. C[C@@H]1CCCCC[C@H]1C=N; Ea = 431 ± 3 kJ/mol   ΔE -69 ± 3 kJ/mol


N[C@@H]1N[C@@H](N)[C@@H](O)S1
1. N/C=[NH+]/[C@@H](N)[C@@H](O)[S-]; Ea = 104 ± 2 kJ/mol   ΔE 60 ± 2 kJ/mol  (ring opening)
2. N=CN[C@@H](N)[C@@H](O)S; Ea = 140 ± 2 kJ/mol   ΔE 4 ± 2 kJ/mol
3. N[C@@H](S)N[C@@H](N)C=O; Ea = 202 ± 2 kJ/mol   ΔE 48 ± 2 kJ/mol
4. N.N[C@@H]1N=CS[C@@H]1O; Ea = 204 ± 2 kJ/mol   ΔE 27 ± 2 kJ/mol  (loss of ammonia)


CNC.O=C(O)CCC(=O)Cl
1. CN(C)C(=O)CCC(=O)O.Cl; Ea = 14 ± 3 kJ/mol   ΔE -63 ± 3 kJ/mol
2. CN(C)C(O)(Cl)CCC(=O)O; Ea = 122 ± 3 kJ/mol   ΔE -39 ± 3 kJ/mol  (addition)
3. C[NH2+]C.O=C1CCC(=O)O1.[Cl-]; Ea = 163 ± 3 kJ/mol   ΔE -90 ± 3 kJ/mol  (loss of chloride)
4. CCl.CNC(=O)CCC(=O)O; Ea = 249 ± 3 kJ/mol   ΔE -67 ± 3 kJ/mol


C=[N+](C)[O-].CC#CCC(=O)Cl
1. CC#CCC(=O)ON(C)CCl; Ea = 41 ± 3 kJ/mol   ΔE -105 ± 3 kJ/mol
2. C=C=C(CC(=O)Cl)[N+](C)(C)[O-]; Ea = 165 ± 9 kJ/mol   ΔE 2 ± 3 kJ/mol  (addition)
3. C=NC.CC#CCOC(=O)Cl; Ea = 216 ± 3 kJ/mol   ΔE -130 ± 3 kJ/mol
4. CC#CC(=O)CON(C)CCl; Ea = 274 ± 3 kJ/mol   ΔE -18 ± 3 kJ/mol


C=CC(C)C#CNCCC
1. C=CC.C=CC(C)C=C=N; Ea = 207 ± 3 kJ/mol   ΔE 28 ± 3 kJ/mol  (loss of propene)
2. C=C/C(C)=C\[C]NCCC; Ea = 251 ± 3 kJ/mol   ΔE 31 ± 3 kJ/mol  ([1,2] hydrogen shift)
3. C#C.CC=C=CNCCC; Ea = 302 ± 3 kJ/mol   ΔE 149 ± 3 kJ/mol  (loss of acetylene)